Calculated barriers (gas phase, no zero-point energy; from a machine-learned potential, ±2 kcal/mol)

# CC1=C(C)C(O)=C=N1
→ CC1=C(C)C(=O)C=N1: Ea = 16.1 kcal/mol  ([1,3] hydrogen shift)
→ C=C1C(O)=CN=C1C: Ea = 63.5 kcal/mol  ([1,5] hydrogen shift)